Computed barriers and reaction energies (electronic energies, gas phase; relative to the pair in contact; machine-learned potential, ±0.04 eV)

O=C1NC(=O)[CH:1]=C1Br.[O-][N+]([O-])=[CH2:2]>>O=C1NC([O-])=C(Br)[CH:1]1[CH2:2][N+](=O)[O-]
formed C1-C2
Ea = 0.11 eV, ΔE = -0.99 eV

C=[N+]([O-])[O-:2].O=C1NC(=O)[CH:1]=C1Br>>C=[N+]([O-])[O:2][CH:1]1C(=O)NC([O-])=C1Br
formed C1-O2
Ea = 0.31 eV, ΔE = 0.20 eV

[NH2+]=[CH:1]C1CCC1.[NH3:2]>>N[CH:1](C1CCC1)[NH3+:2]
formed C1-N2
Ea = 0.02 eV, ΔE = -0.23 eV